Lowest calculated barriers found (gas phase, electronic energies; reactants and products apart; closed-shell steps only; machine-learned potential)

reaction, reaction energy, barrier (kJ/mol)
CCC(C)/C=C/F >> C/C=C/CF.C=C  110 ± 2  260 ± 2
CCC(C)/C=C/F >> C[C@@H]1CC[C@@H]1CF  17 ± 2  314 ± 9
CCC(C)/C=C/F >> C[C@@H]1CC[C@H]1CF  11 ± 2  315 ± 9
CCC(C)/C=C/F >> C#CC(C)CC.F  97 ± 2  316 ± 2
CCC(C)/C=C/F >> C[C@@H]1[C@H](C)[C@H]1CF  22 ± 2  342 ± 9
CCC(C)/C=C/F >> CC[C@@H]1C[C@H]1CF  23 ± 2  346 ± 9
CCC(C)/C=C/F >> C[C@@H]1CC[C@H](F)C1  -73 ± 2  445 ± 2
CCC(C)/C=C/F >> CC.CC=C=CF  158 ± 2  520 ± 2
C#CC(=C)SN.C=C(N)C(N)=S >> C#C/C(CC/C(N)=C(\N)[S-])=[S+]\N  32 ± 9  67 ± 9
C#CC(=C)SN.C=C(N)C(N)=S >> NSC1=C=CCC(N)(C(N)=S)C1  -67 ± 4  85 ± 4
C#CC(=C)SN.C=C(N)C(N)=S >> C=C(CC(=N)C(N)=S)C(=C)SN  -168 ± 4  106 ± 4
CO/C=C/C(F)=C/Cl >> CO[C@@H]1C=C(F)[C@H]1Cl  42 ± 2  143 ± 2
CO/C=C/C(F)=C/Cl >> COC=C=C=CCl.F  151 ± 2  378 ± 2
CO/C=C/C(F)=C/Cl >> F/C(=C\C1CO1)CCl  27 ± 2  409 ± 2
CO/C=C/C(F)=C/Cl >> CO/C=C/C=C(\F)Cl  1 ± 2  435 ± 2
CC1=C([SiH3])CCC(Br)=N1 >> CC1=NC(Br)CC=C1[SiH3]  -3 ± 3  191 ± 3
CC1=C([SiH3])CCC(Br)=N1 >> CC1=NC(Br)=CCC1[SiH3]  11 ± 3  196 ± 3
CC1=C([SiH3])CCC(Br)=N1 >> C=C(Br)/N=C(/C)C(=C)[SiH3]  109 ± 3  207 ± 3
CC1=C([SiH3])CCC(Br)=N1 >> CC1=N[C@@]2(Br)C[C@H]2[C@H]1[SiH3]  51 ± 3  267 ± 3
CC1=C([SiH3])CCC(Br)=N1 >> CC1=N[C@@H](Br)[C@H]2C[C@@]12[SiH3]  32 ± 3  291 ± 3
CC1=C([SiH3])CCC(Br)=N1 >> C[C@@]12N[C@]1(Br)CC=C2[SiH3]  69 ± 3  336 ± 3
CB1SCSC1=O >> C[B-]1(C#[O+])SCS1  43 ± 2  98 ± 2
CB1SCSC1=O >> C=[S+][B-]1(C)OC1=S  215 ± 2  270 ± 2
CC(C)(O)SS.ClC1=CC=C=C1 >> C[C@@](O)(C[C@H]1C=CC(Cl)=C1)SS  -374 ± 9  2 ± 9